Lowest calculated barriers found (gas phase, electronic energies; products apart; from a machine-learned potential, ±3 kJ/mol)

# C=CN1C(=N)SCCC1O
1. C/C=N/C(=N)SCCC=O; Ea = 156 kJ/mol, energy change 30 kJ/mol
2. C=C/N=C(\N)SCCC=O; Ea = 180 kJ/mol, energy change 27 kJ/mol
3. C/C=N\C(=N)SCCC=O; Ea = 202 kJ/mol, energy change 29 kJ/mol
4. C=CNC(=N)SCCC=O; Ea = 208 kJ/mol, energy change 33 kJ/mol
5. C=CN1C=CCSC1=N.O; Ea = 262 kJ/mol, energy change 52 kJ/mol  (loss of water)
6. C=CC(O)N(C=C)C(N)=S; Ea = 305 kJ/mol, energy change 36 kJ/mol